COCC(F)F with 6 partners: lowest calculated barriers found (electronic energies, gas phase; reactants and products apart; closed-shell steps only; ±0.6 kcal/mol)

- silane → C.FC(F)CO[SiH3] (barrier 67.3 kcal/mol, reaction energy -42.3 kcal/mol)
- performic acid → COC(OO)OCC(F)F (barrier 68.3 kcal/mol, reaction energy -0.6 kcal/mol)
- dimethylborane → CB(C)F.COCCF (barrier 52.9 kcal/mol, reaction energy -48.0 kcal/mol)
- vinyl alcohol → C=COCC(F)F.CO (barrier 72.8 kcal/mol, reaction energy +0.9 kcal/mol)
- N,N-dimethylvinylamine → CC(COCC(F)F)N(C)C (barrier 59.4 kcal/mol, reaction energy -20.2 kcal/mol)
- hydroxyborane → COC(BO)C(F)F.[H][H] (barrier 45.9 kcal/mol, reaction energy +1.9 kcal/mol)